Computed barriers and reaction energies (gas phase, electronic energies; machine-learned potential, ±2 kJ/mol)

C(=N/[NH2:1])/[CH:2]1CNC[S:3]1>>C(/N=[NH:1])=[CH:2]/CNC[SH:3]
broken N1–H4, C2–S3; formed S3–H4
Ea = 188 kJ/mol   ΔE 106 kJ/mol

N/N=C\C1C[NH:1][CH2:2][S:3]1>>N/N=C\C(C[N:1]=[CH2:2])[SH:3]
broken N1–H4, C2–S3; formed S3–H4
Ea = 199 kJ/mol   ΔE 59 kJ/mol

N/[N:1]=[CH:2]\C1CNCS1>>N[NH:1][C:2]C1CNCS1
broken C2–H3; formed N1–H3
Ea = 324 kJ/mol   ΔE 140 kJ/mol